Lowest calculated barriers found (electronic energies, gas phase; reactants and products apart; closed-shell steps only; machine-learned potential)

Reactant: C[C@@H](O)C(=C=O)[C@@H](C)Br
Product: CC(Br)C#CO.CC=O
Barrier: 51 ± 1 kcal/mol
Reaction energy: +48 ± 1 kcal/mol

Reactant: C[C@@H](O)C(=C=O)[C@@H](C)Br
Product: CC(Br)C=C=O.CC=O
Barrier: 62 ± 1 kcal/mol
Reaction energy: +16 ± 1 kcal/mol

Reactant: C[C@@H](O)C(=C=O)[C@@H](C)Br
Product: C[C@@H](Br)[C@]1(C=O)C[C@H]1O
Barrier: 62 ± 1 kcal/mol
Reaction energy: +6 ± 1 kcal/mol

Reactant: C[C@@H](O)C(=C=O)[C@@H](C)Br
Product: C[C@@H](Br)[C@@H]1C(=O)O[C@@H]1C
Barrier: 64 ± 1 kcal/mol
Reaction energy: -14 ± 1 kcal/mol

Reactant: C[C@@H](O)C(=C=O)[C@@H](C)Br
Product: C[C@@H](O)[C@]1(C=O)C[C@H]1Br
Barrier: 65 ± 2 kcal/mol
Reaction energy: +8 ± 1 kcal/mol

Reactant: C[C@@H](O)C(=C=O)[C@@H](C)Br
Product: C=CC(=C=O)C(C)Br.O
Barrier: 67 ± 1 kcal/mol
Reaction energy: +13 ± 1 kcal/mol

Reactant: C[C@@H](O)C(=C=O)[C@@H](C)Br
Product: CC(=O)/C(=C/O)C(C)Br
Barrier: 68 ± 1 kcal/mol
Reaction energy: -12 ± 1 kcal/mol

Reactant: C[C@@H](O)C(=C=O)[C@@H](C)Br
Product: C.CC(Br)C(=C=O)C=O
Barrier: 90 ± 1 kcal/mol
Reaction energy: +7 ± 1 kcal/mol

Reactant: C=C1OO[C@@H](C=N)C[C@H]1CN
Product: CC(=O)C(CN)CC(=O)C=N
Barrier: 18 ± 2 kcal/mol
Reaction energy: -74 ± 1 kcal/mol

Reactant: C=C1OO[C@@H](C=N)C[C@H]1CN
Product: N=C[C@H]1C[C@@H](CN)C(=O)CO1
Barrier: 19 ± 2 kcal/mol
Reaction energy: -68 ± 1 kcal/mol

Reactant: CC[C@@H](C)/C(=N\O)[C@@H](C)O
Product: C=C/C(=N/O)C(C)CC.O
Barrier: 75 ± 1 kcal/mol
Reaction energy: +14 ± 1 kcal/mol

Reactant: CC[C@@H](C)/C(=N\O)[C@@H](C)O
Product: C.CC/C=C(/N=O)C(C)O
Barrier: 76 ± 1 kcal/mol
Reaction energy: +33 ± 1 kcal/mol

Reactant: CC[C@@H](C)/C(=N\O)[C@@H](C)O
Product: C.CC/C=C(\N=O)C(C)O
Barrier: 79 ± 1 kcal/mol
Reaction energy: +34 ± 1 kcal/mol

Reactant: C/N=C\CNC.O[C@@H]1C=N[C@H]1O
Product: CN/C=C/N(C)[C@H]1N[C@@H](O)[C@@H]1O
Barrier: 33 ± 1 kcal/mol
Reaction energy: -27 ± 1 kcal/mol